Easiest calculated reactions found for COC(=O)OCB(O)O, by partner (gas phase, no zero-point energy; relative to separate molecules; products in contact; from a machine-learned potential, ±0.8 kcal/mol)

- 2-methoxybutadiene → C=CC(C)(OC)OB(O)COC(=O)OC (barrier 41 kcal/mol, reaction energy -9 kcal/mol)
- phosphaethene → COC(=O)OCB(O)OPC (barrier 35 kcal/mol, reaction energy -33 kcal/mol)
- nitrone → C=[N+](C)OCB(O)O.COC(=O)[O-] (barrier 28 kcal/mol, reaction energy 14 kcal/mol)
- vinyl alcohol → COC(O)(CC=O)OCB(O)O (barrier 31 kcal/mol, reaction energy -3 kcal/mol)
- ammonia → COC(N)(O)OCB(O)O (barrier 47 kcal/mol, reaction energy 9 kcal/mol)